[R]c1ccco1 with hydroxide (hydrogen transfer between molecules): calculated barriers for 17 substituents R (electronic energies, gas phase; relative to the pair in contact; lowest routes found; machine-learned potential)

R = methoxy: COc1ccco1.[OH-] → COc1c[c-]co1.O

barrier, kcal/mol
[OH-].[SiH3]c1ccco1 → O.[SiH3]c1c[c-]co1: 2.1 ± 0.5
FC(F)(F)c1ccco1.[OH-] → FC(F)(F)c1c[c-]co1.O: 3.0 ± 0.7
Clc1ccco1.[OH-] → Clc1c[c-]co1.O: 3.4 ± 0.5
FCc1ccco1.[OH-] → FCc1c[c-]co1.O: 3.7 ± 0.6
N#CCc1ccco1.[OH-] → N#CCc1c[c-]co1.O: 4.8 ± 0.6
CC(=O)Oc1ccco1.[OH-] → CC(=O)Oc1c[c-]co1.O: 5.1 ± 0.4
[OH-].c1ccoc1 → O.[c-]1ccoc1: 5.1 ± 0.3
C#CCc1ccco1.[OH-] → C#CCc1c[c-]co1.O: 5.4 ± 0.4
FC(F)c1ccco1.[OH-] → FC(F)c1c[c-]co1.O: 8.9 ± 0.6
ClCc1ccco1.[OH-] → ClCc1c[c-]co1.O: 8.9 ± 0.6
[OH-].c1ccc(-c2ccco2)cc1 → O.[c-]1coc(-c2ccccc2)c1: 9.3 ± 0.5
[OH-].c1coc(C2CC2)c1 → O.[c-]1coc(C2CC2)c1: 9.4 ± 0.4
COc1ccco1.[OH-] → COc1c[c-]co1.O: 10.5 ± 0.3
Clc1ccc(-c2ccco2)cc1.[OH-] → Clc1ccc(-c2c[c-]co2)cc1.O: 10.8 ± 0.9
Fc1ccc(-c2ccco2)cc1.[OH-] → Fc1ccc(-c2c[c-]co2)cc1.O: 10.9 ± 0.9
[OH-].c1ccc(Cc2ccco2)cc1 → O.[c-]1coc(Cc2ccccc2)c1: 13.9 ± 0.5
COCc1ccco1.[OH-] → COCc1c[c-]co1.O: 14.0 ± 0.4